Calculated relative energies of isomers, kJ/mol (electronic energies, gas phase; best shapes found; from a machine-learned potential, ±2 kJ/mol)

isomer,energy
CC1=NN=CSC1,0
C=C1CSC=NN1,14
C[C@@H]1N=N[C@@H]2S[C@H]12,33
CC1=CSCN=N1,38
C=C1CSCN=N1,77
C1=NN2CC2CS1,90
CC1=NN[C]SC1,94
C=C(C)/N=N/C=S,99
CC1=CSC=[NH+][N-]1,117

isomer,energy
COC1=C(C)COC(Br)=C1,0
C=C1COC(Br)=CC1OC,22
CO[C@H]1[C@]2(C)C[C@]12C(=O)Br,63
COC1=C=C(Br)OCC1C,130
CO[C@@H]1C2=C(Br)OC[C@]21C,201

isomer,energy
NC(O)CBN1CNNC1,0
NC1(O)C[BH2-][NH+]2CNNC21,36
NC(O)C[BH2-]N1C=[NH+]NC1,75
NC(O)C[BH2-]N1C=N[NH2+]C1,125

isomer,energy
CC(=O)[C@H](P)[C@H](C)Br,0
C[C@@H]1O[C@](C)(Br)[C@@H]1P,72
C=C(Br)[C@H](P)[C@H](C)O,74